Calculated reaction energies (gas phase, no zero-point energy; reactants and products apart; closed-shell steps only)

**C#CC(=O)C(C)C**

| product | reaction energy (kJ/mol) |
|---|---|
| C=C=C=O.C=CC | 130 ± 1 |
| C#CC(O)=C(C)C | 22 ± 1 |
| C#CC=O.C=CC | 135 ± 1 |

**C=C=C(CN)C(=C)SC**

| product | reaction energy (kJ/mol) |
|---|---|
| C=C1CC(SC)=C1CN | -44 ± 3 |
| C=C(C#CC)SC.C=N | 81 ± 3 |
| C#C/C(CN)=C(\C)SC | -14 ± 3 |
| C=C=C=C(C)SC.C=N | 106 ± 3 |
| C#CC(=C)C(=C)SC.N | 53 ± 3 |
| C#C[C-](CN)C(=C)[SH+]C | 253 ± 3 |

**CC(=N)CPN.FSC1NO1**

| product | reaction energy (kJ/mol) |
|---|---|
| CC(=N)CPN.O/N=C\SF | -94 ± 3 |
| CC(=N)CNPN.O=CSF | -261 ± 3 |

**C#C[SiH](C)CC1=CCC1=N**

| product | reaction energy (kJ/mol) |
|---|---|
| C[Si@H]1CC2=C3C[C@H]2C1=CN3 | 181 ± 3 |
| C[Si]1=C=CNC2CC=C2C1 | 113 ± 3 |
| C#C[SiH](C)C/C=C/CC#N | -86 ± 3 |
| C#C[SiH](C)CC1=CC=C1N | 159 ± 3 |